Calculated reaction energies (gas phase, electronic energies; products apart; ±0.5 kcal/mol)

**FC(F)(F)C1CN1**
* C=[NH+][CH-]C(F)(F)F, ΔE = 19.8 kcal/mol  (ring opening)
* N=CCC(F)(F)F, ΔE = -17.4 kcal/mol
* CC(=N)C(F)(F)F, ΔE = -17.6 kcal/mol
* FC(F)(F)[C-]1C[NH2+]1, ΔE = 45.0 kcal/mol  ([1,2] hydrogen shift)
* C=C(N)C(F)(F)F, ΔE = -14.7 kcal/mol
* F.FC1(F)C2CN21, ΔE = 38.5 kcal/mol  (loss of hydrogen fluoride)
* F.FC(F)=C1CN1, ΔE = 44.8 kcal/mol  (loss of hydrogen fluoride)
* FC1CNC1(F)F, ΔE = 1.1 kcal/mol
* F.[CH]NC=C(F)F, ΔE = 60.4 kcal/mol  (loss of hydrogen fluoride)
* FNCC=C(F)F, ΔE = 49.7 kcal/mol